Calculated reaction energies (electronic energies, gas phase; reactants and products apart; closed-shell steps only; ±3 kJ/mol)

reaction, reaction energy (kJ/mol)
N=C[SiH2]SC(O)S -> N=C[SiH2]O.S=CS | -4
N=C[SiH2]SC(O)S -> N=C[SiH2]S.O=CS | 19
N=C[SiH2]SC(O)S -> N=C[SiH2]SC=S.O | 36
N=C[SiH2]SC(O)S -> N=C[SiH2]SC=O.S | 16
C=N[C@]1(C)[C@H]2CNN1[C@@H]2N -> CC1=NCN2NC[C@H]1[C@H]2N | -153
C=N[C@]1(C)[C@H]2CNN1[C@@H]2N -> C=N[C@@]1(C)NNC[C@H]1C=N | -66
CC1(S)NN1.OC1=NN=CC1 -> CC1(SC2(O)CCN=N2)NN1 | -58
CC1(S)NN1.OC1=NN=CC1 -> C[C@]1(S)NN1[C@@]1(O)CC=NN1 | -44
CC1(S)NN1.OC1=NN=CC1 -> CC1(S)NN1N1CCC(O)=N1 | 10
C1=NC=NCC1.C1CSOCO1 -> C1=N[C@H]([C@@H]2COCOS2)CCN1 | -110
C1=NC=NCC1.C1CSOCO1 -> C1=N[C@H]([C@@H]2CSOCO2)CCN1 | -117
NC1OCOCCS1 -> N=COCOCCS | 27
NC1OCOCCS1 -> C1CSCO1.NC=O | -22
NC1OCOCCS1 -> N=CSCCOCO | 16
NC1OCOCCS1 -> C=O.CC=S.NC=O | 85
NC1OCOCCS1 -> C=CSC(N)OCO | 41
NC1OCOCCS1 -> C1COCO1.NC=S | 51
CC1=C(OC#CCl)C1 -> C=C1O[C]C(Cl)=C1C | -230
CC1=C(OC#CCl)C1 -> CC#CCC(Cl)=C=O | -273
O/C(N=S)=C1/NCCN1S -> O/C(=N/S)C1=NCCN1S | -23
O/C(N=S)=C1/NCCN1S -> N=C1C(O)=NSCCN1S | -20
CO[C@]1(C)[C@H]2C(=O)N[SiH2][C@H]21 -> CO[C@]1(C)[C@H]2C(O)=N[SiH2][C@H]21 | 58
CO[C@]1(C)[C@H]2C(=O)N[SiH2][C@H]21 -> C=C(OC)C1C=C(O)N[SiH2]1 | 81
CO[C@]1(C)[C@H]2C(=O)N[SiH2][C@H]21 -> CO[C@]1(C)C[C@H]1[SiH2]N=C=O | 10